Lowest calculated barriers found (electronic energies, gas phase; reactants and products apart; machine-learned potential)

Start: CCCN(C)OC(=O)O

| product | barrier (kcal/mol) | reaction energy (kcal/mol) |
|---|---|---|
| CC/C=N/C.O=C(O)O | 36.2 ± 0.6 | -24.9 ± 0.6 |
| C=NCCC.O=C(O)O | 36.7 ± 0.6 | -21.5 ± 0.6 |
| CC/C=N\C.O=C(O)O | 37.5 ± 0.6 | -21.0 ± 0.6 |
| CN(O)CCCC(=O)O | 93.6 ± 0.6 | 1.0 ± 0.6 |

Start: N.N=CCS

| product | barrier (kcal/mol) | reaction energy (kcal/mol) |
|---|---|---|
| NC(N)CS | 42.7 ± 0.3 | -14.4 ± 0.4 |
| NCC(N)S | 46.4 ± 0.3 | -11.3 ± 0.3 |

Start: O=c1cc(S)oc2ccccc12

| product | barrier (kcal/mol) | reaction energy (kcal/mol) |
|---|---|---|
| O=C(C=C=S)c1ccccc1O | 48.2 ± 0.9 | 14.9 ± 0.8 |